Computed activation energies (gas phase, no zero-point energy; relative to separate molecules; closed-shell steps only; from a machine-learned potential)

**S=C=N[C@@H]1C2=C[C@H]21**
* S=C=NC=C1C=C1, barrier 32.0 ± 0.5 kcal/mol

* * *

**C[SiH2]C(O)/C(O)=N/CN**
* C=NC(=O)C(O)[SiH2]C.N, barrier 20.1 ± 0.6 kcal/mol
* C[SiH2]C=O.NC/N=C\O, barrier 101.9 ± 0.6 kcal/mol

* * *

**C=C(NO)SC(N)CC**
* CC(=S)NO.CCC=N, barrier 27.6 ± 0.7 kcal/mol
* CCC(N)S/C(C)=N\O, barrier 48.8 ± 0.6 kcal/mol
* C=C(O)NSC(N)CC, barrier 71.8 ± 0.7 kcal/mol

* * *

**C/C(C#N)=C(\CN)NCCO**
* CC(=C=N)/C(CN)=N/CCO, barrier 52.1 ± 0.8 kcal/mol
* C[C@@H](C#N)[C@@]1(NCCO)CN1, barrier 64.8 ± 0.8 kcal/mol

* * *

**C=CC(C)=C=C(Br)C(C)OC**
* C=C/C(C)=C/C(Br)=C/C.C=O, barrier 42.7 ± 0.8 kcal/mol
* Br.C=CC(=C)C#CC(C)OC, barrier 43.5 ± 0.8 kcal/mol
* Br.C=C=C(C)C#CC(C)OC, barrier 54.3 ± 2.1 kcal/mol
* C/C=C1\C\C1=C(\Br)C(C)OC, barrier 77.5 ± 2.2 kcal/mol
* COC(C)C/C=C(/C)C#CBr, barrier 80.1 ± 2.1 kcal/mol

* * *

**C=C(Br)C(N)(F)CF**
* C=C(Br)/C(N)=C/F.F, barrier 45.2 ± 0.6 kcal/mol
* C=C(Br)C(=N)CF.F, barrier 45.9 ± 0.6 kcal/mol
* C=C(Br)/C(N)=C\F.F, barrier 55.1 ± 0.6 kcal/mol
* C=C(Br)C(F)(F)CN, barrier 74.7 ± 0.6 kcal/mol
* C[C@@]1(Br)N[C@]1(F)CF, barrier 75.7 ± 0.6 kcal/mol
* Br.C#CC(N)(F)CF, barrier 80.8 ± 0.6 kcal/mol
* C=C(Br)/C(F)=C/F.N, barrier 82.3 ± 0.6 kcal/mol
* C=C(Br)C(=N)F.CF, barrier 92.9 ± 2.1 kcal/mol

* * *

**C[C@@]1(N)C[C@H]1/N=C/ON**
* C=C(N)C/C=N/CON, barrier 51.9 ± 0.6 kcal/mol
* CC(=N)C(C)/N=C/ON, barrier 61.9 ± 2.1 kcal/mol

* * *

**C=C(C)C1=C(C)CC=C1**
* C=C(C)C1=CC=CC1C, barrier 31.5 ± 0.4 kcal/mol
* C=C(C)[C@@]12C=CC[C@@H]1C2, barrier 69.1 ± 0.4 kcal/mol
* C[C@]12C[C@@H]3C=C1[C@@]2(C)C3, barrier 94.2 ± 0.4 kcal/mol

* * *

**C=C([SiH3])SN.OC1C=CC1**
* C[C@@]([SiH3])(SN)[C@@H]1C=C[C@H]1O, barrier 39.7 ± 0.7 kcal/mol
* NS[C@@H]([SiH3])CO[C@@H]1C=CC1, barrier 47.6 ± 0.7 kcal/mol
* C1=CCC1.C=C([SiH2]O)SN, barrier 59.9 ± 0.7 kcal/mol
* C[C@@]([SiH3])(SN)[C@H]1C=C[C@H]1O, barrier 83.5 ± 0.7 kcal/mol

* * *

**C[C@@H]1CO[C@@H]1SCCN**
* C/C=C\SCCN.C=O, barrier 54.1 ± 0.6 kcal/mol
* C=CS[C@H]1OC[C@H]1C.N, barrier 58.5 ± 0.6 kcal/mol
* C=CC.NCCSC=O, barrier 63.7 ± 0.7 kcal/mol
* CC(C=S)COCCN, barrier 71.0 ± 0.6 kcal/mol
* C[C-]1C[OH+]C1SCCN, barrier 89.5 ± 0.6 kcal/mol

* * *

**C[C@@]1(F)CO[C@@H](S)N=N1**
* C[C@@]1(F)CO[C@@H]([S-])[NH+]=N1, barrier 29.7 ± 0.6 kcal/mol
* CC(F)(CO)/N=N\C=S, barrier 42.7 ± 0.6 kcal/mol

* * *

**C/C=C\CC=O**
* C=C[C@@H]1C[C@@H]1O, barrier 40.1 ± 0.2 kcal/mol
* C=CC(C)C=O, barrier 62.4 ± 0.3 kcal/mol
* CC1CC=CO1, barrier 63.9 ± 0.2 kcal/mol
* CC1C=CCO1, barrier 71.0 ± 2.0 kcal/mol
* OC1CC=CC1, barrier 78.1 ± 0.2 kcal/mol